Isomers by computed energy, kJ/mol (gas phase, electronic energies; best shapes found; ±3 kJ/mol)

N#Cc1ccc(CCO)cc1 < N#CC1=CC=C2CCOC2C1 < N#CC1=C[C@H]2OCC[C@@H]2C=C1
0, 102, 132

C[Si](C)(C)C(O)Cc1ccc(Cl)cc1 < C[Si](C)(C)[C@H]1CC2=CC=C(Cl)C[C@@H]2O1 < C[Si](C)(C)[C@H]1CC2=CC=C(Cl)[C@H](C2)O1
0, 99, 200

C[C@H]1CSCC[C@]1(C)Cl < CC1(Cl)CCSC1(C)C < CC1(C)[C@H](S)C[C@]1(C)Cl < C=C(C)C(C)(Cl)CCS < C=C(C)C(C)(CS)CCl
0, 6, 80, 88, 99

CC[C@]1(F)CCO[C@@H](SC)S1 < CCC(F)CCOC(=S)SC < CCC(F)(CCOC)SC=S
0, 5, 79